Easiest reactions found, calculated (gas phase, no zero-point energy; products apart; closed-shell steps only; machine-learned potential)

Reactions of CCOPC(C)(C)C#CF

| product | barrier (kcal/mol) | reaction energy (kcal/mol) | kind |
|---|---|---|---|
| CCO[PH]12C(F)=C1C2(C)C | 19 ± 1 | 14 ± 1 |  |
| CCOP1/C(=C/F)C1(C)C | 48 ± 2 | -27 ± 1 |  |
| C=C.CC(C)(C#CF)PO | 66 ± 1 | 15 ± 1 | loss of ethylene |
| C=C(C)/C(=C/F)POCC | 73 ± 2 | -30 ± 1 |  |
| CCOPC(C)=C=C(C)F | 79 ± 2 | -22 ± 1 | [1,3] shift of a group |

---

Reactions of C[SiH](O)C(N)=O

| product | barrier (kcal/mol) | reaction energy (kcal/mol) | kind |
|---|---|---|---|
| C[SiH](N)O.[C-]#[O+] | 42 ± 1 | -6 ± 1 | loss of carbon monoxide |
| C[SiH](O)C(=N)O | 44 ± 1 | 10 ± 1 | [1,3] hydrogen shift |
| C/[Si](O)=C(/N)O | 59 ± 1 | 45 ± 1 | [1,3] hydrogen shift |
| C.NC(=O)[SiH]=O | 68 ± 1 | 43 ± 1 | loss of methane |
| C[SiH-][OH2+].N=C=O | 79 ± 1 | 84 ± 1 | loss of isocyanic acid |
| CC(N)=O.[OH+]=[SiH-] | 82 ± 1 | 50 ± 1 |  |

---

Reactions of CNC(N)C(C)(C)CN=O

| product | barrier (kcal/mol) | reaction energy (kcal/mol) | kind |
|---|---|---|---|
| C=C(C)C(N)NC.C=NO | 47 ± 1 | 11 ± 1 |  |
| CC(C)(C=N)CN=O.CN | 54 ± 1 | 16 ± 1 | loss of methylamine |
| C/N=C/C(C)(C)CN=O.N | 58 ± 1 | 9 ± 1 | loss of ammonia |

---

Reactions of CC(Br)(CN)C(=S)OCS

| product | barrier (kcal/mol) | reaction energy (kcal/mol) | kind |
|---|---|---|---|
| C=S.CC(Br)(CN)C(=O)S | 28 ± 1 | 14 ± 1 |  |
| Br.C=C(CN)C(=S)OCS | 50 ± 1 | 20 ± 1 | loss of hydrogen bromide |
| C=S.CC(Br)(CN)C(O)=S | 53 ± 1 | 17 ± 1 |  |
| CC1(Br)CNC1=S.OCS | 54 ± 1 | 18 ± 1 |  |
| C=O.CC(Br)(CN)C(=S)S | 60 ± 1 | 20 ± 1 | loss of formaldehyde |

---

Reactions of C=COC/C=C\O

| product | barrier (kcal/mol) | reaction energy (kcal/mol) | kind |
|---|---|---|---|
| C=CC=O.C=CO | 30 ± 1 | 6 ± 1 |  |
| C=CC(O)CC=O | 38 ± 1 | -16 ± 1 | [3,3] sigmatropic shift |

---

Reactions of C/C=C1/CC(=O)N1

| product | barrier (kcal/mol) | reaction energy (kcal/mol) | kind |
|---|---|---|---|
| C=C=CC.N=C=O | 62 ± 1 | 24 ± 1 | retro-[2+2] cycloaddition |
| C/C=C1/CC(O)=N1 | 64 ± 1 | 16 ± 1 | [1,3] hydrogen shift |
| CCC1=NC(=O)C1 | 77 ± 1 | 7 ± 1 |  |
| C/C=C(\N)C=C=O | 86 ± 1 | 11 ± 1 |  |
| CCC(=N)C=C=O | 86 ± 1 | 6 ± 1 |  |